Calculated reactions, lowest barriers found (gas phase, electronic energies; relative to separate molecules; closed-shell steps only; ±4 kJ/mol)

# C/N=N/CCN.NN/C=N/CO
  C/N=N/CCNC(NN)NCO   activation energy 187 kJ/mol; ΔE -25 kJ/mol  (addition)